Computed reactions, easiest found (electronic energies, gas phase; relative to separate molecules; machine-learned potential)

Reactions of C1=C(Cc2ccccc2)CC1.C=P
→ CPC1CC=C1Cc1ccccc1: ΔE -30.8 ± 0.9 kcal/mol   barrier 16.6 ± 0.9 kcal/mol  (addition)
→ C1=C[C@H]2PC[C@@H]1C=C2CC1=CCC1: ΔE -8.4 ± 0.9 kcal/mol   barrier 18.6 ± 0.9 kcal/mol  ([4+2] cycloaddition)


Reactions of C=P.FC(F)(F)C1=CCC1
→ FC(F)(F)C1(CP)C=CC1: ΔE -26.9 ± 0.7 kcal/mol   barrier 20.1 ± 0.7 kcal/mol  (addition)
→ FC(F)(F)C1=CCC1CP: ΔE -25.4 ± 0.7 kcal/mol   barrier 20.6 ± 0.7 kcal/mol  (addition)
→ CPC1(C(F)(F)F)C=CC1: ΔE -29.6 ± 0.7 kcal/mol   barrier 21.2 ± 0.7 kcal/mol  (addition)
→ C=PC1(C(F)(F)F)CCC1: ΔE -31.3 ± 0.7 kcal/mol   barrier 25.3 ± 0.7 kcal/mol  (addition)


Reactions of C1=C(C2CCC2)CC1.C=P
→ CPC1CCC1=C1CCC1: ΔE -31.6 ± 0.7 kcal/mol   barrier 15.4 ± 0.7 kcal/mol  (addition)
→ PCC1CC=C1C1CCC1: ΔE -26.5 ± 0.7 kcal/mol   barrier 17.6 ± 0.7 kcal/mol  (addition)
→ PCC1CCC1=C1CCC1: ΔE -27.4 ± 0.7 kcal/mol   barrier 20.2 ± 0.7 kcal/mol  (addition)
→ PCC1(C2CCC2)C=CC1: ΔE -23.4 ± 0.7 kcal/mol   barrier 20.6 ± 0.7 kcal/mol  (addition)
→ C=P[C@H]1CC[C@@H]1C1CCC1: ΔE -29.8 ± 0.7 kcal/mol   barrier 25.6 ± 0.7 kcal/mol  (addition)


Reactions of C1=CCC1.C=P
→ CPC1C=CC1: ΔE -29.9 ± 0.4 kcal/mol   barrier 19.8 ± 0.4 kcal/mol  (addition)
→ PCC1C=CC1: ΔE -26.3 ± 0.4 kcal/mol   barrier 19.9 ± 0.4 kcal/mol  (addition)
→ C=PC1CCC1: ΔE -31.6 ± 0.4 kcal/mol   barrier 28.1 ± 0.5 kcal/mol  (addition)


Reactions of C=P.Fc1ccc(C2=CCC2)cc1
→ FC1=C[C@H]2CP[C@H]3CCC3=C2C=C1: ΔE -19.4 ± 0.9 kcal/mol   barrier 14.6 ± 0.9 kcal/mol  ([4+2] cycloaddition)
→ CPC1CC=C1c1ccc(F)cc1: ΔE -30.8 ± 0.9 kcal/mol   barrier 16.4 ± 0.9 kcal/mol  (addition)
→ C=PC1(c2ccc(F)cc2)CCC1: ΔE -27.2 ± 0.9 kcal/mol   barrier 31.7 ± 0.9 kcal/mol  (addition)


Reactions of C=P.NC1=CCC1
→ N=C1CCC1CP: ΔE -30.7 ± 0.5 kcal/mol   barrier 11.7 ± 0.5 kcal/mol  (addition)
→ NC1=CCC1CP: ΔE -26.4 ± 0.5 kcal/mol   barrier 13.0 ± 0.5 kcal/mol  (addition)
→ CPC1CC=C1N: ΔE -30.8 ± 0.5 kcal/mol   barrier 13.8 ± 0.5 kcal/mol  (addition)
→ CPC1CCC1=N: ΔE -35.6 ± 0.5 kcal/mol   barrier 13.9 ± 0.5 kcal/mol  (addition)
→ NC1(CP)C=CC1: ΔE -20.2 ± 0.5 kcal/mol   barrier 24.8 ± 0.5 kcal/mol  (addition)


Reactions of C=P.CC(=O)C1=CCC1
→ CPC1CC=C1C(C)=O: ΔE -30.5 ± 0.6 kcal/mol   barrier 14.3 ± 0.6 kcal/mol  (addition)
→ CC1=C2CCC2PCO1: ΔE -26.7 ± 0.6 kcal/mol   barrier 16.4 ± 0.6 kcal/mol  ([4+2] cycloaddition)
→ CC(=O)C1=CCC1CP: ΔE -25.9 ± 0.6 kcal/mol   barrier 18.3 ± 0.7 kcal/mol  (addition)
→ CPC1(C(C)=O)C=CC1: ΔE -28.0 ± 0.6 kcal/mol   barrier 19.8 ± 0.6 kcal/mol  (addition)
→ CC(=O)C1(CP)C=CC1: ΔE -21.9 ± 0.6 kcal/mol   barrier 20.6 ± 0.6 kcal/mol  (addition)
→ C=C(OPC)C1=CCC1: ΔE -23.9 ± 0.6 kcal/mol   barrier 22.6 ± 0.7 kcal/mol  (addition)
→ C=PC1(C(C)=O)CCC1: ΔE -29.8 ± 0.6 kcal/mol   barrier 31.1 ± 0.6 kcal/mol  (addition)
→ C=C(OCP)C1=CCC1: ΔE -3.7 ± 0.6 kcal/mol   barrier 34.7 ± 0.6 kcal/mol  (addition)


Reactions of C=P.CC(=O)OC1=CCC1
→ CC(=O)OC1=CCC1CP: ΔE -25.6 ± 0.7 kcal/mol   barrier 17.5 ± 0.7 kcal/mol  (addition)
→ CC(=O)CPC1CCC1=O: ΔE -39.1 ± 0.7 kcal/mol   barrier 17.5 ± 0.7 kcal/mol
→ CPC1CC=C1OC(C)=O: ΔE -29.9 ± 0.7 kcal/mol   barrier 18.2 ± 0.7 kcal/mol  (addition)
→ CC(=O)OC1(CP)C=CC1: ΔE -25.9 ± 0.7 kcal/mol   barrier 21.9 ± 0.7 kcal/mol  (addition)
→ C=C(OPC)OC1=CCC1: ΔE -8.3 ± 0.7 kcal/mol   barrier 29.8 ± 0.7 kcal/mol  (addition)
→ C=POC(C)OC1=CCC1: ΔE -14.4 ± 0.7 kcal/mol   barrier 47.6 ± 0.7 kcal/mol  (addition)


Reactions of C=P.N#Cc1ccc(C2=CCC2)cc1
→ N#C[C@@]12C=C[C@@](C3=CCC3)(C=C1)CP2: ΔE -0.3 ± 1.0 kcal/mol   barrier 21.6 ± 1.0 kcal/mol  ([4+2] cycloaddition)


Reactions of Nc1ccc(C2=CCC2)cc1.P
→ Nc1ccc([C@H]2CC[C@@H]2P)cc1: ΔE -24.2 ± 0.8 kcal/mol   barrier 47.7 ± 0.8 kcal/mol  (addition)


Reactions of C=CC1=CCC1.P
→ PCC=C1CCC1: ΔE -23.5 ± 0.5 kcal/mol   barrier 34.4 ± 2.1 kcal/mol  (addition)
→ C/C=C1/CCC1P: ΔE -25.1 ± 0.5 kcal/mol   barrier 34.7 ± 0.5 kcal/mol  (addition)
→ C=C[C@H]1CC[C@@H]1P: ΔE -23.8 ± 0.5 kcal/mol   barrier 49.8 ± 0.5 kcal/mol  (addition)
→ PCCC1=CCC1: ΔE -21.2 ± 0.5 kcal/mol   barrier 50.2 ± 0.5 kcal/mol  (addition)


Reactions of CC(=O)CC1=CCC1.P
→ CC(=O)CC1(P)CCC1: ΔE -26.0 ± 0.6 kcal/mol   barrier 43.5 ± 0.6 kcal/mol  (addition)
→ CC(O)(P)CC1=CCC1: ΔE -9.0 ± 0.6 kcal/mol   barrier 46.0 ± 0.6 kcal/mol  (addition)
→ CC(CC1=CCC1)OP: ΔE -15.6 ± 0.6 kcal/mol   barrier 62.8 ± 0.7 kcal/mol  (addition)